Easiest reactions found, calculated (gas phase, electronic energies; products apart, ions in contact; closed-shell steps only; from a machine-learned potential)

CC(N)(Br)c1ncco1

| product | barrier (eV) | reaction energy (eV) | kind |
|---|---|---|---|
| CC(=[NH2+])c1ncco1.[Br-] | 0.83 ± 0.03 | 0.31 ± 0.03 | dissociation |
| CC(=N)C1(Br)NC=CO1 | 1.62 ± 0.03 | 0.83 ± 0.03 |  |
| Br.C=C(N)c1ncco1 | 3.12 ± 0.03 | 0.77 ± 0.03 | loss of hydrogen bromide |
| C[C@@]1(Br)N[C@@]12N=CCO2 | 3.81 ± 0.03 | 1.59 ± 0.03 |  |

* * *

C[C@@H]1C[C@@H]2C[C@@H]2[C@@]1(O)F

| product | barrier (eV) | reaction energy (eV) | kind |
|---|---|---|---|
| C[C@@H]1C[C@@H]2C[C@@H]2C1=O.F | 1.64 ± 0.03 | 0.26 ± 0.03 | loss of hydrogen fluoride |
| C[C@@H]1C[C@H](C)[C@@H](F)C1=O | 3.00 ± 0.03 | -0.46 ± 0.03 |  |
| CC(CC1CC1)C(=O)F | 3.03 ± 0.03 | -0.11 ± 0.03 |  |
| C=C1CC[C@@H](C)[C@]1(O)F | 3.05 ± 0.09 | -0.31 ± 0.03 |  |
| C[C@@H]1C=C[C@H](C)[C@@]1(O)F | 3.31 ± 0.03 | -0.34 ± 0.03 |  |
| CCC[C@@H]1C[C@@H]1C(=O)F | 3.57 ± 0.03 | -0.17 ± 0.03 |  |
| C[C@@H]1C[C@@H]2C[C@H](O)[C@@]21F | 4.09 ± 0.09 | 1.12 ± 0.03 |  |

* * *

C1=C2OC=C(OC1)O2

| product | barrier (eV) | reaction energy (eV) | kind |
|---|---|---|---|
| C=CC(=O)OC=C=O | 0.05 ± 0.02 | -4.14 ± 0.02 |  |

* * *

C#CC(C)(CC)CCCCl

| product | barrier (eV) | reaction energy (eV) | kind |
|---|---|---|---|
| C=C=C(C)CC.C=CCCl | 2.48 ± 0.03 | 1.01 ± 0.03 |  |
| C=C.C=C=C(C)CCCCl | 2.50 ± 0.03 | 1.08 ± 0.03 | loss of ethylene |
| C#CC(C)(CC)CC=C.Cl | 2.66 ± 0.03 | 0.82 ± 0.03 | loss of hydrogen chloride |
| C#C.C=C(CC)CCCCl | 4.39 ± 0.03 | 1.17 ± 0.03 | loss of acetylene |

* * *

CN1OCSC1=S

| product | barrier (eV) | reaction energy (eV) | kind |
|---|---|---|---|
| C=O.CN1SC1=S | 1.96 ± 0.02 | 0.94 ± 0.02 | loss of formaldehyde |
| C=O.CN=C1SS1 | 2.03 ± 0.02 | 0.31 ± 0.02 | loss of formaldehyde |
| CSC1=NOCS1 | 2.80 ± 0.02 | -0.02 ± 0.02 | [1,3] shift of a group |

* * *

CC1=C=C(C)C(C)CC1

| product | barrier (eV) | reaction energy (eV) | kind |
|---|---|---|---|
| C=C.CC#C/C(C)=C\C | 2.06 ± 0.02 | 0.71 ± 0.02 | retro-[4+2] cycloaddition |
| C=C(C)C#CC.C=CC | 2.09 ± 0.02 | 0.72 ± 0.02 | retro-[4+2] cycloaddition |
| C=CCCC(C)C#CC | 2.16 ± 0.02 | -0.14 ± 0.02 |  |
| C.CC1=CCC(C)C#C1 | 4.14 ± 0.09 | 1.52 ± 0.02 | loss of methane |

* * *

C=C=C=C(C(=C)C)N(C)C

| product | barrier (eV) | reaction energy (eV) | kind |
|---|---|---|---|
| C=C=C1CC(C)=C1N(C)C | 1.47 ± 0.03 | -0.04 ± 0.03 | ring closure (ring of 4) |
| CC1=C(N(C)C)C#CCC1 | 1.88 ± 0.03 | 0.77 ± 0.03 | ring closure (ring of 6) |
| C=C(C)C1C#CCCN1C | 3.41 ± 0.09 | 0.79 ± 0.03 |  |

* * *

CC(=C=CBr)CN

| product | barrier (eV) | reaction energy (eV) | kind |
|---|---|---|---|
| Br.C#C/C(C)=C/N | 1.93 ± 0.02 | 0.54 ± 0.02 | loss of hydrogen bromide |
| Br.C#C/C(C)=C\N | 1.96 ± 0.02 | 0.45 ± 0.02 | loss of hydrogen bromide |
| C#CC(C)(Br)CN | 2.07 ± 0.02 | -0.02 ± 0.02 | [1,3] shift of a group |
| Br.C#CC(=C)CN | 2.12 ± 0.02 | 0.85 ± 0.02 | loss of hydrogen bromide |
| C=N.CC#CCBr | 2.19 ± 0.02 | 0.98 ± 0.02 |  |
| CC1=CC(Br)NC1 | 3.29 ± 0.02 | -1.39 ± 0.02 |  |

* * *

C[SiH2]CC(N)=C=O

| product | barrier (eV) | reaction energy (eV) | kind |
|---|---|---|---|
| C[Si@@H]1C[C@]1(N)C=O | 1.02 ± 0.02 | -0.06 ± 0.02 |  |
| C=C(N)C(=O)[SiH2]C | 1.84 ± 0.02 | -0.53 ± 0.02 | [1,3] shift of a group |
| C[SiH2]OC1=C(N)C1 | 2.49 ± 0.02 | 0.46 ± 0.02 |  |
| C[SiH2]CC=N.[C-]#[O+] | 3.09 ± 0.02 | -0.51 ± 0.02 | loss of carbon monoxide |

* * *

C#CC(Cl)(CCCCO)NC

| product | barrier (eV) | reaction energy (eV) | kind |
|---|---|---|---|
| C#C/C(CCCCO)=N\C.Cl | 0.79 ± 0.03 | 0.48 ± 0.03 | loss of hydrogen chloride |
| C#C.C/N=C(\Cl)CCCCO | 3.04 ± 0.03 | 0.68 ± 0.03 | loss of acetylene |
| CNC1=C(Cl)CC(CCO)C1 | 3.10 ± 0.03 | -1.47 ± 0.03 |  |
| C#CC(Cl)(CCC=C)NC.O | 3.11 ± 0.03 | 0.51 ± 0.03 | loss of water |
| C=C1[C@@H](CO)CC[C@@]1(Cl)NC | 3.63 ± 0.09 | -1.55 ± 0.03 |  |
| C=C1N(C)C1(Cl)CCCCO | 3.98 ± 0.03 | 0.21 ± 0.03 |  |
| C#CC(Cl)(CCC)NC.C=O | 4.23 ± 0.03 | 0.79 ± 0.03 | loss of formaldehyde |

* * *

CC/C(O)=C(\N)C(C)=O

| product | barrier (eV) | reaction energy (eV) | kind |
|---|---|---|---|
| CCC(=O)/C(N)=C(/C)O | 0.14 ± 0.03 | 0.01 ± 0.03 | [1,5] hydrogen shift |
| C/C(O)=C(\N)C1(O)CC1 | 2.89 ± 0.03 | 1.33 ± 0.03 |  |
| CC/C(O)=C1\NC1(C)O | 3.05 ± 0.03 | 1.83 ± 0.03 |  |
| CC.CC(=O)C(N)=C=O | 4.04 ± 0.03 | 1.11 ± 0.03 | loss of ethane |

* * *

CC[C@@](N)(O)[C@H](C)SN

| product | barrier (eV) | reaction energy (eV) | kind |
|---|---|---|---|
| CCC(=O)C(C)SN.N | 1.94 ± 0.03 | 0.36 ± 0.03 | loss of ammonia |
| CCC(=N)C(C)SN.O | 2.45 ± 0.03 | 0.57 ± 0.03 | loss of water |
| CCC(N)=O.CCSN | 3.06 ± 0.03 | 0.01 ± 0.03 |  |
| C/C=C(\O)C(C)SN.N | 3.63 ± 0.03 | 0.74 ± 0.03 | loss of ammonia |